Isomers, calculated energies in kJ/mol (gas phase, electronic energies; best shapes found; machine-learned potential, ±2 kJ/mol)

CSC(=O)CC#N  0
COC(=S)CC#N  57
CO/C(S)=C\C#N  106
C=C=NC(=S)OC  168
COC(=S)C1C=N1  220

C/C=C(/C)O/C=[O+]\C  0
C=C/C(C)=[O+]\COC  27
CC1=CC[O+](C)CO1  50
C=C=C(C)OC[OH+]C  166